Lowest calculated barriers found (electronic energies, gas phase; reactants and products apart; closed-shell steps only)

reaction, reaction energy, barrier (kcal/mol)
CC[C@H](S)[C@@]1(N)CN[C@H](Cl)S1>>CC[C@H](S)[C@@]1(N)CN=CS1.Cl  7 ± 1  23 ± 1
CC[C@H](S)[C@@]1(N)CN[C@H](Cl)S1>>CC[C@H](S)C(=N)CN[C@@H](S)Cl  14 ± 1  38 ± 1
CC[C@H](S)[C@@]1(N)CN[C@H](Cl)S1>>CC/C(S)=C(\N)CNC(S)Cl  17 ± 1  48 ± 1
C/C(C=O)=N/SC(C)C>>CC#N.CC(C)S.[C-]#[O+]  -3 ± 1  57 ± 1
C/C(C=O)=N/SC(C)C>>C=CC.CC(C=O)N=S  48 ± 2  60 ± 1
C/C(C=O)=N/SC(C)C>>C/C(=C/OC(C)C)N=S  25 ± 2  71 ± 2
C/C(C=O)=N/SC(C)C>>C/C(C=O)=N/S.C=CC  29 ± 1  73 ± 1
CN1NCC1(C)OS>>C/N=C(/C)OS.C=N  -11 ± 1  47 ± 2
CN1NCC1(C)OS>>C=NC(C)(CN)OS  -29 ± 1  72 ± 1
CCC1=CN2SC2(F)C1=O>>CCc1cnc(F)sc1=O  -38 ± 1  33 ± 2
CCC1=CN2SC2(F)C1=O>>CCc1cn[s+]c(F)c1[O-]  -8 ± 1  42 ± 2
CCC1=CN2SC2(F)C1=O>>C/C=C1/C=NC(F)(S)C1=O  -18 ± 1  48 ± 2
CCC1=CN2SC2(F)C1=O>>C/C=C1\C=NC(F)(S)C1=O  -18 ± 1  48 ± 2
CCC1=CN2SC2(F)C1=O>>CCC1=C[N-]C2(F)[S+]3OC132  31 ± 1  50 ± 2
CCC1=CN2SC2(F)C1=O>>CC/C(C#N)=C(\[O-])C(F)=[SH+]  17 ± 2  97 ± 1
COC1(C(C)=O)CCO1>>C=C.COC(=O)C(C)=O  -4 ± 1  57 ± 1
COC1(C(C)=O)CCO1>>CO[C@]1(CC=O)O[C@@H]1C  8 ± 1  71 ± 1
COC1(C(C)=O)CCO1>>C=C(O)C1(OC)CCO1  12 ± 1  73 ± 1
COC1(C(C)=O)CCO1>>CO/C(=C/CO)C(C)=O  -5 ± 1  92 ± 1
COC1(C(C)=O)CCO1>>CO/C(=C\CO)C(C)=O  -2 ± 1  95 ± 1
C/N=C/[C@H]1CO[C@](C)(F)[C@@H]1C>>C=C1OC[C@H](/C=N/C)[C@H]1C.F  22 ± 1  48 ± 1
C/N=C/[C@H]1CO[C@](C)(F)[C@@H]1C>>CN/C=C1/CO[C@](C)(F)[C@@H]1C  6 ± 1  71 ± 1
C/N=C/[C@H]1CO[C@](C)(F)[C@@H]1C>>CN=C=C[C@@H](C)[C@@](C)(F)OC  30 ± 1  92 ± 2
C/N=C/[C@H]1CO[C@](C)(F)[C@@H]1C>>C=N/C=C\COC(C)(F)CC  23 ± 1  97 ± 2
C/N=C/[C@H]1CO[C@](C)(F)[C@@H]1C>>C.C/N=C/C1COC(F)=C1C  31 ± 1  121 ± 1
C=C1NOCCC1CC>>CCC(CC=O)C(C)=N  -41 ± 1  38 ± 1
C=C1NOCCC1CC>>CCC1CCON=C1C  -13 ± 1  56 ± 1
C=C1NOCCC1CC>>CC[C@H](CC=O)[C@H]1CN1  -19 ± 1  69 ± 1
C=C1NOCCC1CC>>C=CC(CC)C(=C)NO  12 ± 1  80 ± 1
CC#CN=C=O.NCC1C=C1Br>>CC=C=NC(=O)NCC1C=C1Br  -33 ± 1  25 ± 1